Easiest reactions found, calculated (gas phase, electronic energies; reactants and products apart; closed-shell steps only)

C=C(NCC)C(=C=S)CC
* C=C.CCC(=C=S)C(C)=N, activation energy 55.7 ± 0.7 kcal/mol, energy change 15.5 ± 0.7 kcal/mol  (loss of ethylene)
* CCN/C(C)=C1\C(=S)C1C, activation energy 59.2 ± 0.7 kcal/mol, energy change 12.0 ± 0.7 kcal/mol
* CC/N=C(/C)C(=C=S)CC, activation energy 60.2 ± 0.7 kcal/mol, energy change -2.1 ± 0.7 kcal/mol  ([1,3] hydrogen shift)
C=CC(=S)CN.N=NCCOO
* C=CC(CN)SN/N=C/COO, activation energy 34.9 ± 0.8 kcal/mol, energy change -13.1 ± 0.8 kcal/mol  (addition)
CC/C=C(\O)N(N)S
* CC/C=C(\O)N([NH3+])[S-], activation energy 31.7 ± 0.6 kcal/mol, energy change 21.0 ± 0.6 kcal/mol  ([1,3] hydrogen shift)
* CCCC(=O)N(N)S, activation energy 50.6 ± 0.6 kcal/mol, energy change -22.2 ± 0.6 kcal/mol  ([1,3] hydrogen shift)
* C.C=CC(=O)N(N)S, activation energy 60.2 ± 0.6 kcal/mol, energy change -0.6 ± 0.6 kcal/mol  (loss of methane)
O=NOC1(F)C=CCO1
* O=NOC1C=C(F)OC1, activation energy 40.8 ± 0.7 kcal/mol, energy change 8.6 ± 0.6 kcal/mol  ([3,3] sigmatropic shift)
* O=N[C@@H]1CO[C@]2(F)O[C@H]12, activation energy 44.0 ± 0.6 kcal/mol, energy change 14.7 ± 0.6 kcal/mol
* ON1O[C@@]2(F)OC=C[C@@H]12, activation energy 51.6 ± 0.7 kcal/mol, energy change 18.7 ± 0.7 kcal/mol
* F[C@@]12OC=C[C@@H]1ONO2, activation energy 53.5 ± 0.6 kcal/mol, energy change 10.8 ± 0.7 kcal/mol
* Fc1ccco1.O=NO, activation energy 55.0 ± 0.7 kcal/mol, energy change 11.8 ± 0.6 kcal/mol
* FC1=C=CCO1.O=NO, activation energy 59.4 ± 0.7 kcal/mol, energy change 69.8 ± 0.6 kcal/mol
CB1NC(O)C(Br)=C1S
* C[B-]1(O)NC=C(Br)C1=[SH+], activation energy 46.6 ± 0.6 kcal/mol, energy change -5.5 ± 0.6 kcal/mol
* CB(N)/C(S)=C(/Br)C=O, activation energy 55.4 ± 0.6 kcal/mol, energy change 3.5 ± 0.6 kcal/mol
* CB1N=CC(Br)=C1S.O, activation energy 65.8 ± 0.6 kcal/mol, energy change 41.3 ± 0.6 kcal/mol  (loss of water)
* CB1NC=C(Br)C1=S.O, activation energy 72.8 ± 0.7 kcal/mol, energy change 20.0 ± 0.7 kcal/mol  (loss of water)
* CB1N[C@@H]([O-])[C@H](Br)C1=[SH+], activation energy 75.3 ± 2.1 kcal/mol, energy change 65.8 ± 2.1 kcal/mol  ([1,3] hydrogen shift)
* CB(NC=O)/C(S)=C/Br, activation energy 75.3 ± 2.1 kcal/mol, energy change 3.6 ± 0.6 kcal/mol
* CB1N[C@@H]2O[C@]2(Br)[C@H]1S, activation energy 78.6 ± 0.6 kcal/mol, energy change 20.6 ± 0.7 kcal/mol
CO[C@@H]1CC[SiH2]N[C@H]1O
* COC(C=O)CC[SiH2]N, activation energy 42.4 ± 0.6 kcal/mol, energy change 7.8 ± 0.6 kcal/mol
* COC1C=N[SiH2]CC1.O, activation energy 59.2 ± 0.6 kcal/mol, energy change 17.6 ± 0.6 kcal/mol  (loss of water)
* CO.OC1C=CC[SiH2]N1, activation energy 74.1 ± 0.6 kcal/mol, energy change 16.6 ± 0.6 kcal/mol  (loss of methanol)
* CO.OC1=CCC[SiH2]N1, activation energy 78.4 ± 0.6 kcal/mol, energy change 10.7 ± 0.6 kcal/mol  (loss of methanol)
C=C(S)OCOC
* C=C=S.COCO, activation energy 39.4 ± 0.5 kcal/mol, energy change 15.6 ± 0.5 kcal/mol
* COCOC(C)=S, activation energy 45.8 ± 0.5 kcal/mol, energy change -16.9 ± 0.5 kcal/mol  ([1,3] hydrogen shift)
* COCCC(=O)S, activation energy 54.6 ± 0.5 kcal/mol, energy change -23.8 ± 0.5 kcal/mol  ([1,3] shift of a group)
* C#CS.COCO, activation energy 84.1 ± 0.5 kcal/mol, energy change 31.3 ± 0.5 kcal/mol
* C#COCOC.S, activation energy 85.0 ± 0.6 kcal/mol, energy change 43.0 ± 0.5 kcal/mol  (loss of hydrogen sulfide)
C=C=C1CC(C)(N)O1
* C=CC(=O)CC(C)=N, activation energy 27.1 ± 0.6 kcal/mol, energy change -32.3 ± 0.6 kcal/mol
* C=C=C(O)CC(C)=N, activation energy 27.8 ± 0.6 kcal/mol, energy change -8.6 ± 0.6 kcal/mol
* C=CC(=C)OC(C)=N, activation energy 54.6 ± 0.6 kcal/mol, energy change -22.8 ± 0.6 kcal/mol